Calculated start, saddle point and product (gas phase, electronic energies; from a machine-learned potential, ±2 kJ/mol)

COc1ccc(C(=O)CCC=O)cc1 → C=CC(=O)c1ccc(OC)cc1.C=O (loss of formaldehyde)

Reactant (Å):
O -2.348 3.045 4.263
C -1.872 2.135 3.625
C -2.679 1.241 2.723
C -2.015 1.043 1.365
C -0.811 0.122 1.421
O -0.470 -0.387 2.472
C -0.073 -0.151 0.161
C 0.997 -1.041 0.190
C 1.721 -1.336 -0.957
C 1.372 -0.725 -2.162
O 2.009 -0.932 -3.337
C 3.088 -1.851 -3.338
C 0.300 0.172 -2.207
C -0.413 0.451 -1.058
H -0.793 1.915 3.681
H -3.671 1.673 2.618
H -2.766 0.272 3.218
H -2.731 0.617 0.659
H -1.710 2.002 0.937
H 1.256 -1.504 1.132
H 2.544 -2.031 -0.903
H 3.893 -1.513 -2.683
H 3.444 -1.886 -4.362
H 2.759 -2.843 -3.032
H 0.050 0.631 -3.151
H -1.238 1.145 -1.115

Transition state (Å), 328 kJ/mol above it:
O -2.617 3.341 2.828
C -1.844 2.367 2.892
C -2.523 0.820 2.977
C -1.886 0.694 1.713
C -0.563 0.024 1.625
O -0.018 -0.343 2.656
C 0.045 -0.180 0.292
C 0.991 -1.190 0.143
C 1.581 -1.445 -1.088
C 1.241 -0.654 -2.186
O 1.750 -0.811 -3.427
C 2.648 -1.889 -3.630
C 0.316 0.385 -2.040
C -0.286 0.608 -0.818
H -1.028 2.214 3.615
H -3.591 0.976 2.993
H -2.110 0.227 3.779
H -2.410 0.992 0.817
H -1.124 2.216 1.923
H 1.252 -1.787 1.006
H 2.293 -2.249 -1.180
H 3.544 -1.776 -3.019
H 2.918 -1.855 -4.680
H 2.169 -2.843 -3.407
H 0.086 0.997 -2.900
H -0.991 1.421 -0.727

Product (Å), at 123 kJ/mol:
O -0.996 3.865 2.207
C -0.104 3.055 2.258
C -2.842 0.594 3.032
C -2.249 0.453 1.842
C -0.945 -0.256 1.725
O -0.403 -0.730 2.713
C -0.320 -0.387 0.381
C 0.728 -1.295 0.238
C 1.356 -1.488 -0.987
C 0.940 -0.743 -2.090
O 1.478 -0.843 -3.328
C 2.540 -1.765 -3.508
C -0.097 0.183 -1.958
C -0.725 0.352 -0.738
H 0.178 2.540 3.188
H -3.778 1.123 3.124
H -2.387 0.180 3.922
H -2.713 0.854 0.952
H 0.476 2.787 1.358
H 1.037 -1.858 1.106
H 2.153 -2.210 -1.066
H 3.387 -1.519 -2.868
H 2.833 -1.673 -4.548
H 2.212 -2.786 -3.310
H -0.392 0.752 -2.827
H -1.523 1.078 -0.665

Changing bonds at start, saddle and product (Å; atoms numbered as listed): C2–C3 1.50, 1.69, 3.76; C4–H19 1.09, 1.72, 3.62; C2–H19 2.70, 1.22, 1.10


C=C(N=N)C(C)C=O → CC(C=O)C1=NNC1 (ring closure (ring of 4))

Reactant (Å):
C -1.769 0.389 -1.004
C -0.584 -0.020 -0.547
N 0.082 -1.163 -1.101
N -0.063 -1.289 -2.334
C 0.110 0.564 0.651
C 0.265 -0.466 1.778
C 1.489 1.066 0.283
O 1.928 2.135 0.630
H -2.238 -0.112 -1.837
H -2.282 1.214 -0.534
H 0.423 -2.156 -2.589
H -0.459 1.422 1.006
H 0.882 -1.302 1.458
H -0.711 -0.853 2.063
H 0.724 0.001 2.648
H 2.108 0.367 -0.309

Transition state (Å), 146 kJ/mol above it:
C -1.412 0.383 -1.356
C -0.441 -0.142 -0.453
N -0.020 -1.276 -0.992
N -0.306 -1.067 -2.287
C 0.093 0.460 0.807
C 0.475 -0.624 1.815
C 1.329 1.263 0.454
O 1.441 2.451 0.625
H -2.240 -0.264 -1.607
H -1.593 1.446 -1.489
H -0.639 -1.958 -2.685
H -0.634 1.150 1.233
H 1.223 -1.293 1.389
H -0.396 -1.221 2.074
H 0.876 -0.174 2.720
H 2.150 0.666 0.012

Product (Å), at 10 kJ/mol:
C -1.147 0.259 -1.615
C -0.366 -0.216 -0.431
N -0.043 -1.358 -0.955
N -0.643 -1.007 -2.229
C 0.075 0.352 0.872
C 0.626 -0.737 1.787
C 1.154 1.378 0.581
O 1.016 2.568 0.710
H -2.225 0.285 -1.468
H -0.811 1.160 -2.125
H -1.367 -1.681 -2.456
H -0.755 0.886 1.337
H 1.489 -1.219 1.331
H -0.127 -1.503 1.957
H 0.923 -0.315 2.746
H 2.106 0.948 0.217

Changing bonds at start, saddle and product (Å; atoms numbered as listed): C1–N4 2.74, 2.05, 1.49